Calculated reactions, lowest barriers found (gas phase, no zero-point energy; reactants and products apart; closed-shell steps only)

{"reactant": "CC#CN1NOC=C1O", "reactions_kcal_mol": [{"product": "CC=C=NNOC=C=O", "barrier": 37.6, "reaction_energy": -3.3, "error": 0.7}, {"product": "C/C=[C-]/[N+](=N)C(=O)C=O", "barrier": 41.7, "reaction_energy": -22.9, "error": 0.8}, {"product": "C/C=C/[n+]1nocc1[O-]", "barrier": 44.5, "reaction_energy": -52.3, "error": 0.7}]}

---

{"reactant": "CCN1C(Cl)=C(C)CC1OC", "reactions_kcal_mol": [{"product": "C=C.CO[C@H]1C[C@@H](C)C(Cl)=N1", "barrier": 55.2, "reaction_energy": 13.6, "error": 0.8, "type": "loss of ethylene"}, {"product": "CC[N+]1=C(OC)CC(C)[C-]1Cl", "barrier": 59.7, "reaction_energy": 29.0, "error": 0.8, "type": "hydrogen shift"}, {"product": "CCN1C=C(C)CC1(Cl)OC", "barrier": 88.2, "reaction_energy": -7.0, "error": 0.8}]}

---

{"reactant": "CSC1(O)CCCO1", "reactions_kcal_mol": [{"product": "CSC(=O)CCCO", "barrier": 37.2, "reaction_energy": -5.0, "error": 0.6}, {"product": "CS.O=C1CCCO1", "barrier": 37.3, "reaction_energy": -0.4, "error": 0.6, "type": "loss of methanethiol"}, {"product": "CSC1=CCCO1.O", "barrier": 60.4, "reaction_energy": 18.7, "error": 0.6, "type": "loss of water"}, {"product": "CCCOC(=O)SC", "barrier": 77.5, "reaction_energy": -11.6, "error": 0.6}]}

---

{"reactant": "C=CC[C@H]1C[C@H]1/C=C\\[N+](=O)[O-]", "reactions_kcal_mol": [{"product": "C=CC[C@H]1C[C@H]1/C=C\\ON=O", "barrier": 59.0, "reaction_energy": 1.2, "error": 0.8, "type": "[1,2] shift of a group"}, {"product": "C=CC[C@H]1C[C@H]2C=CN(O1)O2", "barrier": 76.2, "reaction_energy": 1.7, "error": 0.8}]}

---

{"reactant": "CCC/C(=C\\N)C(N)COC", "reactions_kcal_mol": [{"product": "C=C.C=C(CN)C(N)COC", "barrier": 65.9, "reaction_energy": 30.6, "error": 0.8, "type": "loss of ethylene"}, {"product": "C=C(C=N)C(N)COC.CC", "barrier": 73.2, "reaction_energy": 17.5, "error": 0.8, "type": "loss of ethane"}, {"product": "C=CC.COCC(N)/C=C/N", "barrier": 79.9, "reaction_energy": 22.6, "error": 2.1, "type": "loss of propene"}, {"product": "C.CCC/C(=C\\N)C(N)C=O", "barrier": 88.9, "reaction_energy": -2.3, "error": 2.1, "type": "loss of methane"}, {"product": "CCC/C=C\\N.COCC=N", "barrier": 89.3, "reaction_energy": 20.8, "error": 0.8}, {"product": "COC[C@H](N)[C@@H]1CCC[C@@H]1N", "barrier": 103.4, "reaction_energy": -12.3, "error": 2.1}]}

---

{"reactant": "C#CC/C=C\\[C@H]1C[C@@H]1B(O)O", "reactions_kcal_mol": [{"product": "C#C/C=C/C=C/CCB(O)O", "barrier": 60.2, "reaction_energy": -7.9, "error": 0.8}, {"product": "C#C/C=C\\C=C\\C(C)B(O)O", "barrier": 61.9, "reaction_energy": -11.6, "error": 0.8}]}

---

{"reactant": "NC(=O)[C@H]1C[C@@H]1/C=C/c1ccc(Cl)cc1", "reactions_kcal_mol": [{"product": "NC(=O)/C=C/C=C\\Cc1ccc(Cl)cc1", "barrier": 86.9, "reaction_energy": -4.3, "error": 2.3}]}

---

{"reactant": "C=C/C(O)=C\\O.COCCS", "reactions_kcal_mol": [{"product": "C/C=C(\\O)C(O)SCCOC", "barrier": 41.1, "reaction_energy": -30.7, "error": 2.1, "type": "addition"}, {"product": "COCCSC/C=C(\\O)CO", "barrier": 44.1, "reaction_energy": -22.8, "error": 0.8, "type": "addition"}]}